Calculated reaction energies (electronic energies, gas phase; relative to separate molecules; ±0.8 kcal/mol)

**C=C1SC1=O.FC1CC(=S)O1**
* O=C=C1C[C@]2(C[C@@H](F)O2)SS1, energy change -33.4 kcal/mol